Computed reactions, easiest found (gas phase, electronic energies; reactants and products apart; closed-shell steps only; machine-learned potential)

From CSCC(=O)P.FC1=CSCN1

| product | reaction energy (eV) | barrier (eV) | kind |
|---|---|---|---|
| CSCC(=P)OC1(F)CSCN1 | -0.77 ± 0.04 | 0.83 ± 0.04 | addition |
| CSC[C@]1(F)NCS[C@@H]1C(=O)P | -1.40 ± 0.04 | 2.42 ± 0.04 |  |

---

From C[C@H](F)[C@@H](N)CO

| product | reaction energy (eV) | barrier (eV) | kind |
|---|---|---|---|
| C=CC(N)CO.F | 0.76 ± 0.02 | 2.43 ± 0.02 | loss of hydrogen fluoride |
| C[C@H](F)[C@@H]([NH3+])[CH-]O | 3.02 ± 0.02 | 3.18 ± 0.02 | [1,3] hydrogen shift |
| C[C-](F)C([NH3+])CO | 3.06 ± 0.02 | 3.18 ± 0.02 | [1,3] hydrogen shift |
| C=C(N)C(C)F.O | 0.38 ± 0.02 | 3.31 ± 0.02 | loss of water |
| C=O.CC(F)CN | 0.98 ± 0.02 | 4.27 ± 0.02 | loss of formaldehyde |

---

From OC(Cl)C1=NOCCC1

| product | reaction energy (eV) | barrier (eV) | kind |
|---|---|---|---|
| Cl.O=CC1=NOCCC1 | 0.41 ± 0.03 | 1.59 ± 0.03 | loss of hydrogen chloride |
| N=C(CCC=O)C(O)Cl | -1.14 ± 0.03 | 2.56 ± 0.09 |  |
| C=C.C=C(N=O)C(O)Cl | 2.32 ± 0.03 | 2.82 ± 0.03 | retro-[4+2] cycloaddition |
| O/C(Cl)=C1\CCCON1 | 0.61 ± 0.03 | 3.01 ± 0.03 | [1,3] hydrogen shift |
| C=CC/C(=N\O)C(O)Cl | 0.45 ± 0.03 | 3.52 ± 0.03 |  |
| C=CC[C@H](N=O)[C@H](O)Cl | 1.24 ± 0.03 | 3.65 ± 0.03 |  |
| C1=NOCCC1.O=CCl | 0.70 ± 0.03 | 3.91 ± 0.03 |  |

---

From CN[C@H]1CCS[C@@H](O)N1C

| product | reaction energy (eV) | barrier (eV) | kind |
|---|---|---|---|
| CNC(CCS)N(C)C=O | -0.27 ± 0.03 | 1.46 ± 0.03 |  |
| CNC(CCSC=O)NC | 0.22 ± 0.03 | 2.01 ± 0.03 |  |
| C/N=C/CCSC(O)NC | 0.49 ± 0.03 | 2.57 ± 0.03 |  |
| CN.CN1C=CCSC1O | 0.81 ± 0.03 | 3.03 ± 0.03 | loss of methylamine |
| C=C[C@H](NC)N(C)[C@H](O)S | 1.03 ± 0.03 | 3.67 ± 0.03 |  |